Isomers by computed energy, kcal/mol (gas phase, no zero-point energy; best shapes found; machine-learned potential, ±0.6 kcal/mol)

CC(Cl)(C=N)C1=[N+]([S-])CCC1 < C/C(C=N)=C1\C(Cl)CCN1S < C[C@@](Cl)(C=N)[C@@]12CCCN1S2 < CC(Cl)(C=N)C1=CCCN1S
0.0, 0.6, 5.4, 7.5

CCC1CNC(C)=C1C < CC[C@@]12CN[C@]1(C)[C@H]2C < CCC1=C(C)[C-](C)[NH2+]C1
0.0, 33.7, 52.5

CC[C@@]1(C)C[C@]2(CS2)S1 < CC/C(C)=C\C(=S)CS < CC/C(C)=C/C(=S)CS < CCC1(C)C=C(CS)S1
0.0, 0.3, 0.6, 3.3

O=C1C=C(F)C(Cl)C1 < OC1C=CC(F)=C1Cl < O=C/C=C\C(F)=C\Cl < FC1=C[C@@H]2O[C@@H]2[C@H]1Cl
0.0, 22.3, 25.7, 32.2

CC1C(=N)NBC1=O < CC1C(=O)BN=C1N < CC1=C(O)BN=C1N < N[C@@]12C[C@@H]1C(=O)BN2 < CCC(=O)BN=C=N < CCC(=N)/N=[BH-]\C#[O+] < CC1C(=N)N=[BH-]C1=[OH+]
0.0, 12.2, 18.0, 21.9, 23.2, 35.6, 48.1

COc1oc(C)cc1F < C=C1C=C(F)C(OC)O1 < C=C=CC(F)C(=O)OC < C=C1CC1(F)C(=O)OC < COC(=O)C1C=C1CF < C=C=C/C(F)=C(\O)OC < C#CCO/C(=C/F)OC
0.0, 5.7, 8.1, 14.0, 21.7, 33.0, 52.5

N#C[C@@]1(F)OC[C@H]1N < COC(F)(C#N)C=N < N=C=C(F)C(N)C=O < N=C=C(F)OCC=N
0.0, 1.7, 19.6, 36.4

CC=C=C(F)C=O < CC#C/C(F)=C\O < C=C=C=C(F)CO
0.0, 4.3, 19.6

CC(C)(C)C1=NOCC1 < C/C=C(\N=O)C(C)(C)C < C=CC(N=O)C(C)(C)C < CC(C)(C)[N+]#CCC[O-] < CC(C)(C)[C@@]12C[C@@H]1ON2 < CC(C)(C)C1=CC[OH+][N-]1
0.0, 28.6, 29.7, 37.7, 47.8, 59.3

CCN1CCO[SiH2]1 < CC1OCCN1[SiH3] < [SiH3]N1CCOCC1 < CCN([SiH3])CC=O < C=CN([SiH3])CCO < [SiH3][NH+]1C[CH-]OCC1
0.0, 33.4, 36.2, 38.3, 42.9, 112.8